Calculated reactions, lowest barriers found (gas phase, no zero-point energy; reactants and products apart; closed-shell steps only)

From CS(=O)(=O)[C@@H](O)[C@@H](O)C=O
  C=S1(=O)OC(O)C(O)C1O   activation energy 49.7 ± 0.7 kcal/mol; ΔE 41.2 ± 0.7 kcal/mol
  CS1(=O)=C(O)C(O)C(O)O1   activation energy 63.1 ± 0.7 kcal/mol; ΔE 45.4 ± 0.7 kcal/mol
From C=C1NC1C=O.CC(=N)CCl
  C[C@@](N)(CCl)CC1=N[C@H]1C=O   activation energy 22.2 ± 0.8 kcal/mol; ΔE -27.2 ± 0.8 kcal/mol  (addition)
  C=C(CCl)N[C@@H](O)[C@H]1NC1=C   activation energy 24.9 ± 0.8 kcal/mol; ΔE -9.4 ± 0.8 kcal/mol  (addition)
  C=C(CCl)NC[C@@H]1N[C@@H]1C=O   activation energy 43.0 ± 0.8 kcal/mol; ΔE -24.2 ± 0.8 kcal/mol  (addition)
From C[C@@H](NP)C1=NN[C@@H](N)NC1
  C=C(N=N)C(C)NP.N=CN   activation energy 46.4 ± 0.8 kcal/mol; ΔE 32.4 ± 0.8 kcal/mol  (retro-[4+2] cycloaddition)
  C[C@@H](NP)[C@@H](C/N=C/N)N=N   activation energy 62.3 ± 0.8 kcal/mol; ΔE 8.9 ± 0.8 kcal/mol
  C[C@@H](NP)[C@@]12CN[C@@H](NN1)N2   activation energy 70.5 ± 0.8 kcal/mol; ΔE 8.0 ± 0.8 kcal/mol
  [CH2-][NH+]1C(C(C)NP)=NNC1N   activation energy 93.3 ± 2.1 kcal/mol; ΔE 63.5 ± 0.8 kcal/mol  ([1,2] shift of a group)
From C#CC(C#N)/C(=N/N)C(=C)Cl
  C=C(Cl)[C@@]1(N=N)C(=C)[C@@H]1C#N   activation energy 58.0 ± 0.8 kcal/mol; ΔE 9.5 ± 0.8 kcal/mol
From C[C@H](C[C@@H](C)N)C(=S)C[SiH3]
  C=C(S[SiH3])[C@H](C)C[C@@H](C)N   activation energy 33.3 ± 0.7 kcal/mol; ΔE -6.1 ± 0.7 kcal/mol  ([1,3] shift of a group)
  CC(C)C(=S)C[SiH3].CC=N   activation energy 86.9 ± 2.1 kcal/mol; ΔE 19.5 ± 0.7 kcal/mol
  CCCC(C)NC(=S)C[SiH3]   activation energy 99.6 ± 0.7 kcal/mol; ΔE -11.2 ± 0.7 kcal/mol
From NC(=O)[C@@H](O)[C@@H](O)C=O
  NC(=O)C=O.O/C=C\O   activation energy 40.2 ± 0.6 kcal/mol; ΔE 31.4 ± 0.6 kcal/mol
  N[C@]1(O)OC=C(O)[C@@H]1O   activation energy 45.6 ± 0.6 kcal/mol; ΔE 24.1 ± 0.6 kcal/mol
  N=C(O)[C@@H](O)[C@@H](O)C=O   activation energy 50.2 ± 0.6 kcal/mol; ΔE 15.3 ± 0.6 kcal/mol  ([1,3] hydrogen shift)
  NC(=O)[C@H]1O[C@H](O)[C@@H]1O   activation energy 57.9 ± 0.6 kcal/mol; ΔE 15.2 ± 0.6 kcal/mol
  N/C(O)=C(\O)C(O)C=O   activation energy 72.5 ± 0.6 kcal/mol; ΔE 26.0 ± 0.6 kcal/mol  ([1,3] hydrogen shift)
  NC(=O)/C=C(\O)C=O.O   activation energy 76.0 ± 0.7 kcal/mol; ΔE 6.2 ± 0.6 kcal/mol  (loss of water)
From C=CC1BCCN1
  C=C[BH-]1C=[NH+]CC1   activation energy 13.5 ± 0.5 kcal/mol; ΔE 0.0 ± 0.5 kcal/mol  ([1,2] shift of a group)
  C=C1[BH2-]CC[NH+]=C1   activation energy 35.2 ± 0.5 kcal/mol; ΔE 10.2 ± 0.5 kcal/mol
  BC(C=C)NC=C   activation energy 43.0 ± 0.5 kcal/mol; ΔE 20.3 ± 0.5 kcal/mol
  C/C=C\BCC=N   activation energy 60.7 ± 0.6 kcal/mol; ΔE -2.0 ± 0.5 kcal/mol
  C[C@@H]1[C@H]2BCCN12   activation energy 74.4 ± 0.5 kcal/mol; ΔE 1.1 ± 0.5 kcal/mol
From C=NC[C@@H](C)[C@@H](C)SC
  C=CC(C)SC.C=NC   activation energy 60.3 ± 0.6 kcal/mol; ΔE 24.9 ± 0.6 kcal/mol